Computed reactions, easiest found (electronic energies, gas phase; reactants and products apart)

Reactant: O=C=C1NC1Br.S=C(Br)C1=CC1
Product: O=C(S[C@H](Br)C1=CC1)C1=N[C@@H]1Br
Reaction energy: -33.4 ± 0.8 kcal/mol
Barrier: 8.6 ± 0.8 kcal/mol

Reactant: O=C=C1NC1Br.S=C(Br)C1=CC1
Product: [O+]#C[C@]1([C@@H]2C/C2=C(/[S-])Br)N[C@H]1Br
Reaction energy: -16.6 ± 2.2 kcal/mol
Barrier: 9.1 ± 0.8 kcal/mol

Reactant: O=C=C1NC1Br.S=C(Br)C1=CC1
Product: O=C(C1=N[C@H]1Br)[C@@](S)(Br)C1=CC1
Reaction energy: -28.2 ± 0.8 kcal/mol
Barrier: 18.8 ± 0.9 kcal/mol

Reactant: O=C=C1NC1Br.S=C(Br)C1=CC1
Product: O=C=C1N[C@]1(Br)[C@H]1C/C1=C(/S)Br
Reaction energy: -37.9 ± 0.8 kcal/mol
Barrier: 42.1 ± 0.8 kcal/mol


Reactant: BC1=C(C)CO1.N#COC1=NC1
Product: B[C@]1([C@]2(OC#N)CN2)OC=C1C
Reaction energy: -36.0 ± 0.8 kcal/mol
Barrier: 22.1 ± 0.9 kcal/mol

Reactant: BC1=C(C)CO1.N#COC1=NC1
Product: B[C@H]1OC[C@]1(C)N1C=C1OC#N
Reaction energy: 21.1 ± 0.8 kcal/mol
Barrier: 34.3 ± 0.8 kcal/mol


Reactant: CON/C(=C/O)C(N)O
Product: C=O.N=C(CO)C(N)O
Reaction energy: -21.9 ± 0.6 kcal/mol
Barrier: 19.9 ± 0.6 kcal/mol

Reactant: CON/C(=C/O)C(N)O
Product: CON/C(C=O)=C\N.O
Reaction energy: -0.5 ± 0.6 kcal/mol
Barrier: 27.1 ± 0.6 kcal/mol

Reactant: CON/C(=C/O)C(N)O
Product: CON/C(C=O)=C/O.N
Reaction energy: 5.7 ± 0.6 kcal/mol
Barrier: 38.1 ± 0.6 kcal/mol

Reactant: CON/C(=C/O)C(N)O
Product: CO[C@H](O)C(=N)[C@H](N)O
Reaction energy: -40.2 ± 0.6 kcal/mol
Barrier: 42.6 ± 2.1 kcal/mol

Reactant: CON/C(=C/O)C(N)O
Product: CON/C(C=N)=C/O.O
Reaction energy: 7.6 ± 0.6 kcal/mol
Barrier: 48.8 ± 0.6 kcal/mol

Reactant: CON/C(=C/O)C(N)O
Product: CO/N=C(/CO)C(N)O
Reaction energy: -9.1 ± 0.6 kcal/mol
Barrier: 55.6 ± 0.7 kcal/mol